Reactions found by calculation (gas phase, electronic energies; products apart; machine-learned potential, ±0.8 kcal/mol)

C=CCC(=O)[NH:1][CH2:2][O:3]C(C)=[O:4]>>C=CCC(=O)[N:1]=[CH2:2].CC(=[O:3])[OH:4]
broken N1-H5, C2-O3; formed O4-H5
ΔE = 28.2 kcal/mol   barrier 37.3 kcal/mol

CC(=O)OC[NH:3][C:2](=O)[CH2:1]C=[CH2:4]>>C(=[CH2:1])[CH3:4].CC(=O)OC[N:3]=[C:2]=O
broken C1-C2, N3-H5; formed C4-H5
ΔE = 20.9 kcal/mol   barrier 61.1 kcal/mol

C=C[CH2:1]C(NCOC(C)=O)=[O:2]>>C=C/[CH:1]=C(\NCOC(C)=O)[OH:2]
broken C1-H3; formed O2-H3
ΔE = 18.8 kcal/mol   barrier 63.5 kcal/mol

C=CCC(=O)NCOC([CH3:1])=[O:2]>>C=CCC(=O)NCOC(=[CH2:1])[OH:2]
broken C1-H3; formed O2-H3
ΔE = 27.1 kcal/mol   barrier 76.8 kcal/mol

C=C[CH2:1][C:2](=O)[NH:3]COC(C)=O>>C=C[CH:1]=[C:2]=O.CC(=O)OC[NH2:3]
broken C1-H4, C2-N3; formed N3-H4
ΔE = 36.9 kcal/mol   barrier 83.6 kcal/mol

CC(=O)OC[NH:1]C(=O)C[CH:2]=[CH2:3]>>CC(=O)OC[N:1]1C(=O)C[CH2:2][CH2:3]1
broken N1-H4; formed N1-C3, C2-H4
ΔE = -13.7 kcal/mol   barrier 85.4 kcal/mol